Calculated barriers for different R in [R]C=CC=CC=O (gas phase, electronic energies; closed-shell steps only; lowest routes found)

R = allyl: C=CC/C=C/C=C\C=O → C=CCC1C=CCC1=O

barrier, reaction energy (kJ/mol)
R = aminomethyl, 215 ± 2, -77 ± 2
R = allyl, 218 ± 2, -75 ± 2
R = fluoromethyl, 220 ± 2, -77 ± 2
R = silyl, 222 ± 2, -82 ± 2
R = dihydroxyboryl, 230 ± 3, -98 ± 3
R = cyano, 233 ± 2, -62 ± 2
R = 2-thienyl, 237 ± 3, -53 ± 3
R = 2-furyl, 242 ± 2, -51 ± 2
R = formyl, 244 ± 1, -63 ± 1